Dissociation: 5 computed examples (electronic energies, gas phase; products in contact; machine-learned potential, ±0.6 kcal/mol)

(barrier, reaction energy; kcal/mol)
N/C=N/NCBr → C=[NH+]/N=C/N.[Br-]: 17.9, 1.1
CC(C)(C)CC(N)Br → CC(C)(C)CC=[NH2+].[Br-]: 18.8, 9.8
CC1=CCC(=N)C1(N)Br → CC1=CCC(=N)C1=[NH2+].[Br-]: 14.2, 5.2
C[C@@]1(F)CN[C@]1(N)S → CC1(F)CNC1=[NH2+].[SH-]: 32.3, 14.9
N/N=C(/Cl)C(N)Cl → N/N=C(/Cl)C=[NH2+].[Cl-]: 21.2, 9.6